Lowest calculated barriers found (gas phase, electronic energies; relative to separate molecules; products apart, ions in contact; closed-shell steps only; machine-learned potential)

reactant: CCNC(C)N.CSC1=N[SiH2]1
product: CCN[C@@H](C)N[C@]1(SC)N[SiH2]1
barrier: 1.71 ± 0.03 eV
reaction energy: -0.44 ± 0.03 eV

reactant: CCNC(C)N.CSC1=N[SiH2]1
product: CCN([C@@H](C)N)[C@]1(SC)N[SiH2]1
barrier: 1.79 ± 0.03 eV
reaction energy: -0.40 ± 0.03 eV

---

reactant: COC(=O)/C(=C\C(=O)[O-])c1ccccc1
product: COC(C(=O)[O-])C(=C=O)c1ccccc1
barrier: 2.03 ± 0.03 eV
reaction energy: 0.98 ± 0.03 eV

---

reactant: C=NO[C@@H]1OCS[C@@](N)(O)O1
product: C=NOC(OCS)OC(N)=O
barrier: 1.03 ± 0.03 eV
reaction energy: -0.62 ± 0.03 eV

reactant: C=NO[C@@H]1OCS[C@@](N)(O)O1
product: C=NOC=O.C=O.NC(O)=S
barrier: 1.21 ± 0.03 eV
reaction energy: 0.55 ± 0.03 eV

reactant: C=NO[C@@H]1OCS[C@@](N)(O)O1
product: C=NOC1OCSC(=O)O1.N
barrier: 1.72 ± 0.03 eV
reaction energy: 0.06 ± 0.03 eV

reactant: C=NO[C@@H]1OCS[C@@](N)(O)O1
product: C=NOC(O)OCSC(=N)O
barrier: 1.97 ± 0.03 eV
reaction energy: 0.18 ± 0.03 eV

reactant: C=NO[C@@H]1OCS[C@@](N)(O)O1
product: C=NOC1OCSC(=N)O1.O
barrier: 2.40 ± 0.03 eV
reaction energy: 0.61 ± 0.03 eV

---

reactant: FCC1(Cl)CC1
product: C=C(CF)CCl
barrier: 2.59 ± 0.09 eV
reaction energy: -0.29 ± 0.02 eV

reactant: FCC1(Cl)CC1
product: C/C=C(/Cl)CF
barrier: 2.95 ± 0.02 eV
reaction energy: -0.26 ± 0.02 eV

reactant: FCC1(Cl)CC1
product: FC1(CCl)CC1
barrier: 3.04 ± 0.02 eV
reaction energy: -0.02 ± 0.02 eV

reactant: FCC1(Cl)CC1
product: C=CC(Cl)CF
barrier: 3.05 ± 0.02 eV
reaction energy: -0.25 ± 0.02 eV

reactant: FCC1(Cl)CC1
product: CC/C(Cl)=C/F
barrier: 3.14 ± 0.09 eV
reaction energy: -0.29 ± 0.02 eV

reactant: FCC1(Cl)CC1
product: Cl.FC=C1CC1
barrier: 3.15 ± 0.02 eV
reaction energy: 1.25 ± 0.02 eV

reactant: FCC1(Cl)CC1
product: C=C(Cl)CCF
barrier: 3.21 ± 0.02 eV
reaction energy: -0.35 ± 0.02 eV

reactant: FCC1(Cl)CC1
product: Cl.FCC1=CC1
barrier: 3.31 ± 0.02 eV
reaction energy: 1.89 ± 0.02 eV

---

reactant: CNC=S.NOC1=COC1
product: CN[C@@H](S)[C@@H]1OC=C1ON
barrier: 1.35 ± 0.03 eV
reaction energy: -0.39 ± 0.03 eV

reactant: CNC=S.NOC1=COC1
product: C/N=C\SC1(ON)COC1
barrier: 1.85 ± 0.03 eV
reaction energy: -0.89 ± 0.03 eV

---

reactant: CC(N)(Br)C(Br)=C=O
product: C/C(N)=C(/Br)C#[O+].[Br-]
barrier: 0.57 ± 0.03 eV
reaction energy: 0.10 ± 0.03 eV

reactant: CC(N)(Br)C(Br)=C=O
product: C/C(Br)=C(/Br)C(N)=O
barrier: 1.54 ± 0.02 eV
reaction energy: -0.87 ± 0.02 eV

reactant: CC(N)(Br)C(Br)=C=O
product: CC1(N)C(=O)C1(Br)Br
barrier: 1.83 ± 0.02 eV
reaction energy: 1.19 ± 0.02 eV

reactant: CC(N)(Br)C(Br)=C=O
product: NC(CBr)C(Br)=C=O
barrier: 2.39 ± 0.02 eV
reaction energy: 0.22 ± 0.02 eV

reactant: CC(N)(Br)C(Br)=C=O
product: CC(=N)Br.OC#CBr
barrier: 2.53 ± 0.03 eV
reaction energy: 2.27 ± 0.02 eV

reactant: CC(N)(Br)C(Br)=C=O
product: C[C@@]1(Br)NC(=O)[C@@H]1Br
barrier: 2.79 ± 0.03 eV
reaction energy: -0.63 ± 0.02 eV

reactant: CC(N)(Br)C(Br)=C=O
product: CC(=N)Br.O=C=CBr
barrier: 2.85 ± 0.03 eV
reaction energy: 0.85 ± 0.02 eV

---

reactant: O=CC1(F)CCCN1
product: F.O=CC1=CCCN1
barrier: 1.65 ± 0.02 eV
reaction energy: 0.52 ± 0.02 eV

reactant: O=CC1(F)CCCN1
product: F.O=C=C1CCCN1
barrier: 2.09 ± 0.02 eV
reaction energy: 1.15 ± 0.02 eV

reactant: O=CC1(F)CCCN1
product: O[C@@H]1N2CCC[C@]12F
barrier: 3.11 ± 0.02 eV
reaction energy: 2.59 ± 0.02 eV

reactant: O=CC1(F)CCCN1
product: C=CCN/C(F)=C\O
barrier: 3.15 ± 0.03 eV
reaction energy: 1.33 ± 0.02 eV

reactant: O=CC1(F)CCCN1
product: N=C(C=O)CCCF
barrier: 3.83 ± 0.02 eV
reaction energy: 0.52 ± 0.03 eV

reactant: O=CC1(F)CCCN1
product: C=NC(F)(C=O)CC
barrier: 4.62 ± 0.03 eV
reaction energy: 0.66 ± 0.03 eV

reactant: O=CC1(F)CCCN1
product: CCC/N=C(\F)C=O
barrier: 4.68 ± 0.02 eV
reaction energy: 0.52 ± 0.02 eV

---

reactant: CCSC1(CC)CO1
product: CCSC(C=O)CC
barrier: 1.92 ± 0.02 eV
reaction energy: -0.94 ± 0.02 eV

reactant: CCSC1(CC)CO1
product: C/C=C(\CO)SCC
barrier: 2.33 ± 0.02 eV
reaction energy: -0.43 ± 0.02 eV

reactant: CCSC1(CC)CO1
product: C=C.CCC1(S)CO1
barrier: 3.09 ± 0.02 eV
reaction energy: 1.08 ± 0.02 eV

reactant: CCSC1(CC)CO1
product: CCOCC(=S)CC
barrier: 3.18 ± 0.03 eV
reaction energy: -0.28 ± 0.02 eV

reactant: CCSC1(CC)CO1
product: C/C=C1/CO1.CCS
barrier: 3.33 ± 0.02 eV
reaction energy: 1.35 ± 0.02 eV

---

reactant: O=C(S)N1C[C@@H](Cl)[C@@H]1O
product: O=CC(Cl)C/N=C(/O)S
barrier: 1.08 ± 0.03 eV
reaction energy: 0.18 ± 0.03 eV

reactant: O=C(S)N1C[C@@H](Cl)[C@@H]1O
product: O=CC(Cl)C/N=C(\O)S
barrier: 1.52 ± 0.03 eV
reaction energy: 0.16 ± 0.03 eV

reactant: O=C(S)N1C[C@@H](Cl)[C@@H]1O
product: O=C=S.O[C@@H]1NC[C@H]1Cl
barrier: 1.62 ± 0.03 eV
reaction energy: 0.11 ± 0.03 eV

reactant: O=C(S)N1C[C@@H](Cl)[C@@H]1O
product: O=CC(Cl)CNC(=O)S
barrier: 2.09 ± 0.03 eV
reaction energy: -0.45 ± 0.03 eV

reactant: O=C(S)N1C[C@@H](Cl)[C@@H]1O
product: O[C@@H]1OC(S)=NC[C@H]1Cl
barrier: 2.38 ± 0.03 eV
reaction energy: -0.14 ± 0.03 eV

reactant: O=C(S)N1C[C@@H](Cl)[C@@H]1O
product: O/C=C(\Cl)C/N=C(\O)S
barrier: 2.40 ± 0.03 eV
reaction energy: 0.51 ± 0.03 eV

reactant: O=C(S)N1C[C@@H](Cl)[C@@H]1O
product: Cl.O=C(S)N1C=CC1O
barrier: 3.25 ± 0.03 eV
reaction energy: 1.19 ± 0.03 eV

reactant: O=C(S)N1C[C@@H](Cl)[C@@H]1O
product: O=CN(CCCl)C(=O)S
barrier: 3.70 ± 0.03 eV
reaction energy: -0.78 ± 0.03 eV

---

reactant: C/N=N/C(C)(O)C(=O)C#CBr
product: C/C(O)=N/N(C)C(Br)=C=C=O
barrier: 1.30 ± 0.03 eV
reaction energy: -1.00 ± 0.03 eV

reactant: C/N=N/C(C)(O)C(=O)C#CBr
product: CN/N=C(/C)OC(Br)=C=C=O
barrier: 1.76 ± 0.03 eV
reaction energy: -0.23 ± 0.03 eV

reactant: C/N=N/C(C)(O)C(=O)C#CBr
product: C#CBr.C/N=N/C(C)=O.[C-]#[O+]
barrier: 2.45 ± 0.04 eV
reaction energy: 0.77 ± 0.03 eV

reactant: C/N=N/C(C)(O)C(=O)C#CBr
product: C/N=N/C1(C)C(=O)/C1=C(/O)Br
barrier: 2.54 ± 0.03 eV
reaction energy: 0.26 ± 0.03 eV

reactant: C/N=N/C(C)(O)C(=O)C#CBr
product: C=C(/N=N/C)C(=O)C#CBr.O
barrier: 3.26 ± 0.03 eV
reaction energy: 0.88 ± 0.03 eV

---

reactant: OCOC([SiH3])Br
product: OCOC[SiH2]Br
barrier: 1.55 ± 0.02 eV
reaction energy: -1.43 ± 0.02 eV

reactant: OCOC([SiH3])Br
product: BrC1OCO[SiH2]1.[H][H]
barrier: 2.03 ± 0.02 eV
reaction energy: -0.39 ± 0.02 eV

reactant: OCOC([SiH3])Br
product: C=O.OC([SiH3])Br
barrier: 2.19 ± 0.02 eV
reaction energy: 0.74 ± 0.02 eV

reactant: OCOC([SiH3])Br
product: O=C[SiH3].OCBr
barrier: 2.23 ± 0.02 eV
reaction energy: 0.80 ± 0.02 eV

reactant: OCOC([SiH3])Br
product: Br.[SiH3]C1OCO1
barrier: 2.37 ± 0.02 eV
reaction energy: 1.52 ± 0.02 eV

reactant: OCOC([SiH3])Br
product: O=COC([SiH3])Br.[H][H]
barrier: 3.66 ± 0.02 eV
reaction energy: 0.58 ± 0.02 eV

---

reactant: CC[C@@]1(C)C(=O)N(C)[C@H]1SC
product: CC/C(C)=C\SC.CN=C=O
barrier: 3.01 ± 0.09 eV
reaction energy: 0.67 ± 0.03 eV

reactant: CC[C@@]1(C)C(=O)N(C)[C@H]1SC
product: CCC(C)(C=O)/C(=N/C)SC
barrier: 4.10 ± 0.03 eV
reaction energy: 0.67 ± 0.03 eV